Computed reactions and barriers (gas phase, electronic energies; reactants and products apart; closed-shell steps only)

reactant: C/N=C(/F)C(=[O:1])[S:2][CH:3](C)[SH:4]
product: C/N=C(/F)C([OH:1])=[S:2].C[CH:3]=[S:4]
bonds: broken S2–C3, S4–H5; formed O1–H5
barrier: 32.3 ± 0.7 kcal/mol
reaction energy: 27.3 ± 0.7 kcal/mol

reactant: C/N=C(/F)C(=[O:1])[S:2][CH:3](C)S
product: C/N=C(/F)C([O:1][CH:3](C)S)=[S:2]
bonds: broken S2–C3; formed O1–C3
barrier: 52.0 ± 0.7 kcal/mol
reaction energy: 10.3 ± 0.7 kcal/mol


reactant: CC1=C[CH2:1][CH2:2][C@H:3]2C[Si@@H:4]12
product: C/C(C=[CH2:1])=[SiH:4]\C[CH:3]=[CH2:2]
bonds: broken C1–C2, C3–Si4
barrier: 52.7 ± 0.6 kcal/mol
reaction energy: 24.6 ± 0.6 kcal/mol

reactant: CC1=C[CH2:1]C[C@H]2[CH2:2][Si@@H:3]12
product: CC1=[SiH:3]C([CH3:2])C[CH:1]=C1
bonds: broken C1–H4, C2–Si3; formed C2–H4
barrier: 56.6 ± 0.6 kcal/mol
reaction energy: 7.8 ± 0.6 kcal/mol

reactant: CC1=CC[CH2:1][C@@H:2]2[Si@H]1[CH2:3]2
product: CC1=CC[CH:1]=[CH:2][SiH]1[CH3:3]
bonds: broken C1–H4, C2–C3; formed C3–H4
barrier: 60.5 ± 2.1 kcal/mol
reaction energy: -24.4 ± 0.6 kcal/mol

reactant: CC1=C[CH2:1]C[C@H:2]2C[Si@@H:3]12
product: CC1=[SiH:3]C[CH2:2]C[CH:1]=C1
bonds: broken C1–H4, C2–Si3; formed C2–H4
barrier: 73.1 ± 0.6 kcal/mol
reaction energy: 6.7 ± 0.6 kcal/mol

reactant: CC1=[CH:1]C[CH2:2][C@@H:3]2C[Si@H:4]12
product: CC1=[SiH:4]C[CH:3]=[CH:2]C[CH2:1]1
bonds: broken C2–H5, C3–Si4; formed C1–H5
barrier: 84.5 ± 2.1 kcal/mol
reaction energy: 10.6 ± 0.6 kcal/mol


reactant: CC1C(C#[CH:1])=[CH:2]1.SNC[C:4](Cl)=[O:3]
product: C[C@H]1C2=C=[CH:1][O:3][C@:4](Cl)(CNS)[C@@H:2]21
bonds: formed C1–O3, C2–C4
barrier: 33.7 ± 0.8 kcal/mol
reaction energy: -2.2 ± 0.8 kcal/mol


reactant: C/C=C/[CH2:1][S:2][S:3]C
product: C/C=C/[CH:1]=[S:2].C[SH:3]
bonds: broken C1–H4, S2–S3; formed S3–H4
barrier: 69.8 ± 0.5 kcal/mol
reaction energy: 23.5 ± 0.5 kcal/mol

reactant: C/C=C/C[S:1][S:2][CH3:3]
product: C/C=C/C[SH:1].[S:2]=[CH2:3]
bonds: broken S1–S2, C3–H4; formed S1–H4
barrier: 72.2 ± 0.5 kcal/mol
reaction energy: 33.6 ± 0.5 kcal/mol


reactant: C1=[CH:3][C:4]12C[O:5]2.FC[C:1]1=[N:2]C1Br
product: FC[C@:1]12[C@H](Br)[N:2]1[C@H:3]1C=[C:4]1C[O:5]2
bonds: broken C4–O5; formed C1–O5, N2–C3
barrier: 16.0 ± 0.8 kcal/mol
reaction energy: -43.4 ± 0.8 kcal/mol

reactant: C1OC12[CH:3]=[CH:4]2.FC[C:1]1=N[CH:2]1Br
product: FC[C@@:1]1([C@H:4]2[C@@]3(CO3)[CH2:3]2)N=[C:2]1Br
bonds: broken C2–H5; formed C1–C4, H5–C3
barrier: 18.5 ± 0.8 kcal/mol
reaction energy: -47.8 ± 0.8 kcal/mol

reactant: C1OC12[CH:3]=[CH:4]2.FCC1=[N:1][CH:2]1Br
product: FCC1=[C:2](Br)[N:1]1[C@@H:4]1[C@@]2(CO2)[CH2:3]1
bonds: broken C2–H5; formed N1–C4, H5–C3
barrier: 29.1 ± 0.8 kcal/mol
reaction energy: -5.1 ± 0.8 kcal/mol

reactant: C1OC12[CH:3]=[CH:4]2.FCC1=[N:1][CH:2]1Br
product: FCC1=[C:2](Br)[N:1]1[C@H:4]1[C@@]2(CO2)[CH2:3]1
bonds: broken C2–H5; formed N1–C4, H5–C3
barrier: 32.2 ± 0.8 kcal/mol
reaction energy: -5.7 ± 0.8 kcal/mol


reactant: C/C=N/[CH:1](C)[S:2][N:3](C)C
product: C/C=N/[C:1](C)=[S:2].C[NH:3]C
bonds: broken C1–H4, S2–N3; formed N3–H4
barrier: 53.2 ± 0.6 kcal/mol
reaction energy: 6.0 ± 0.6 kcal/mol

reactant: CC(SN(C)C)/[N:2]=C/[CH3:1]
product: CC(SN(C)C)[NH:2]C=[CH2:1]
bonds: broken C1–H3; formed N2–H3
barrier: 69.2 ± 0.6 kcal/mol
reaction energy: 5.2 ± 0.6 kcal/mol